[1,6] hydrogen shift: 4 computed examples (gas phase, no zero-point energy; closed-shell steps only; machine-learned potential, ±3 kJ/mol)

(barrier, reaction energy; kJ/mol)
- C#CN(C)C=C(C)C → C=[C-]/[N+](C)=C\C(=C)C: 153, 87
- C=CC1=C([S-])C(=[NH2+])C1C → C/C=C1/C(=S)C(=N)C1C: 195, -31
- CS/C(C)=C(/C)C=C=O → C=[S+]/C(C)=C(C)\C=C\[O-]: 203, 132
- CN=C=C=C(C)OC → C=[O+][C-](C)C#CNC: 310, 204